Computed reactant, transition state and product (electronic energies, gas phase; ±0.6 kcal/mol)

CC(C)(C)C(C)(C)CF → CC(C)(C)C1(C)CC1.F (loss of hydrogen fluoride)

Start (Å)
C -0.0 0.8 1.8
C -0.4 -0.1 0.6
C -1.9 0.1 0.3
C -0.3 -1.6 1.1
C 0.5 0.1 -0.6
C -0.1 -0.5 -1.9
C 1.9 -0.5 -0.4
C 0.8 1.6 -0.9
F -0.4 2.3 -1.1
H -0.3 1.8 1.6
H -0.6 0.5 2.7
H 1.1 0.8 2.0
H -2.5 0.0 1.3
H -2.3 -0.6 -0.3
H -2.1 1.1 -0.1
H -1.0 -1.7 1.9
H 0.7 -1.8 1.5
H -0.5 -2.3 0.4
H -1.0 0.1 -2.2
H -0.4 -1.5 -1.7
H 0.6 -0.4 -2.7
H 2.3 -0.2 0.5
H 2.5 -0.2 -1.2
H 1.8 -1.6 -0.5
H 1.3 1.7 -1.8
H 1.3 2.0 -0.1

Saddle point (Å), 81.4 kcal/mol above the start
C 0.3 0.6 2.0
C -0.3 -0.2 0.8
C -1.7 0.1 0.7
C -0.1 -1.7 1.1
C 0.5 0.1 -0.5
C -0.2 -0.3 -1.8
C 2.0 -0.4 -0.5
C 0.4 1.4 -1.0
F -0.9 2.1 -2.7
H 0.2 1.7 1.8
H -0.2 0.4 2.9
H 1.4 0.4 2.1
H -2.2 0.0 1.7
H -2.3 -0.5 -0.0
H -1.9 1.2 0.4
H -0.8 -1.9 2.0
H 0.9 -2.0 1.4
H -0.4 -2.3 0.3
H -0.6 0.6 -2.4
H -1.0 -0.9 -1.6
H 0.5 -0.8 -2.5
H 2.5 -0.1 0.4
H 2.5 -0.0 -1.4
H 2.0 -1.5 -0.5
H 1.1 1.9 -1.6
H -0.4 2.1 -0.7

Product (Å), 11.7 kcal/mol from the start
C 0.3 0.6 2.0
C -0.2 -0.3 0.9
C -1.7 -0.1 0.8
C -0.0 -1.8 1.3
C 0.6 -0.0 -0.4
C -0.2 -0.1 -1.7
C 2.0 -0.5 -0.4
C 0.3 1.3 -1.1
F -1.2 2.1 -3.7
H 0.2 1.6 1.8
H -0.2 0.3 3.0
H 1.4 0.4 2.2
H -2.2 -0.2 1.8
H -2.2 -0.8 0.1
H -1.9 1.0 0.5
H -0.6 -2.0 2.2
H 1.0 -2.0 1.5
H -0.3 -2.4 0.5
H -0.8 1.6 -3.0
H -1.2 -0.3 -1.7
H 0.4 -0.4 -2.6
H 2.6 -0.1 0.4
H 2.5 -0.1 -1.4
H 2.1 -1.6 -0.4
H 1.1 1.8 -1.5
H -0.5 1.9 -0.7

Changing bonds at start, saddle and product (Å; atoms numbered as listed): C6–H19 1.09, 1.15, 2.20; C8–F9 1.39, 2.21, 3.05; C6–C8 2.47, 1.99, 1.53; F9–H19 2.61, 1.53, 0.93